Reactions found by calculation (gas phase, electronic energies; closed-shell steps only; machine-learned potential)

CN(C)[C@@H:2]1[CH2:1][C@@H:3]1C(C)(C)C → CN(C)[C:2](=[CH2:1])[CH2:3]C(C)(C)C (rearrangement): broken C1–C3, C2–H4; formed C3–H4; barrier 69.5 ± 2.1 kcal/mol; reaction energy -12.3 ± 0.7 kcal/mol

CC(C)(C)[C@H:2]1[CH2:1][C@@H:3]1C(F)(F)F → CC(C)(C)[CH2:2]/[CH:1]=[CH:3]/C(F)(F)F (rearrangement): broken C1–H4, C2–C3; formed C2–H4; barrier 71.8 ± 2.1 kcal/mol; reaction energy -3.8 ± 0.8 kcal/mol

CC(C)(C)[C@H:2]1[CH2:1][C@@H:3]1C(F)(F)F → CC(C)(C)[C:2](=[CH2:1])[CH2:3]C(F)(F)F (rearrangement): broken C1–C3, C2–H4; formed C3–H4; barrier 74.1 ± 0.8 kcal/mol; reaction energy -2.7 ± 0.8 kcal/mol

CC(C)(C)[C@H:2]1[CH2:1][C@@H:3]1C(F)(F)F → CC(C)(C)[CH2:2][C:3](C(F)(F)F)=[CH2:1] (rearrangement): broken C1–C2, C3–H4; formed C2–H4; barrier 74.8 ± 2.1 kcal/mol; reaction energy -1.9 ± 0.8 kcal/mol

CC(C)(C)[C@H:2]1[CH2:1][C@@H:3]1C(F)(F)F → CC(C)(C)/[C:2]([CH3:1])=[CH:3]\C(F)(F)F (rearrangement): broken C1–C3, C2–H4; formed C1–H4; barrier 79.6 ± 2.1 kcal/mol; reaction energy 2.1 ± 0.8 kcal/mol

CC(C)(C)[C@H:2]1[CH2:1][C@@H:3]1C(F)(F)F → CC(C)(C)/[CH:2]=[C:3](\C(F)(F)F)[CH3:1] (rearrangement): broken C1–C2, C3–H4; formed C1–H4; barrier 82.2 ± 2.1 kcal/mol; reaction energy 1.1 ± 0.8 kcal/mol

CC(C)(C)[C@H:2]1[CH2:1][C@@H:3]1[C:4](F)(F)F → CC(C)(C)[CH:2]([CH:3]=[CH2:1])[C:4](F)(F)F (rearrangement): broken C1–C2, C3–C4; formed C2–C4; barrier 98.4 ± 2.2 kcal/mol; reaction energy -0.4 ± 0.8 kcal/mol